Computed reactions and their energies (gas phase, electronic energies; products apart; closed-shell steps only; from a machine-learned potential)

N#Cc1ccc(/C=C/N)cc1
* N#Cc1ccc(CC=N)cc1, reaction energy +11 ± 3 kJ/mol
COC/C=C\N
* C=CC=N.CO, reaction energy +57 ± 2 kJ/mol
* C=CCN.C=O, reaction energy +68 ± 2 kJ/mol
* C=CC(N)OC, reaction energy +1 ± 2 kJ/mol
* COCCC=N, reaction energy -2 ± 2 kJ/mol
* NC1CCOC1, reaction energy -55 ± 2 kJ/mol
CP(C)/C=C/N
* CP(C)CC=N, reaction energy +2 ± 2 kJ/mol
* CP(C)/[C-]=C/[NH3+], reaction energy +266 ± 2 kJ/mol
* C=P(C)=CCN, reaction energy +178 ± 2 kJ/mol
* C=CN.C=PC, reaction energy +140 ± 2 kJ/mol
* C.C/P=C/C=N, reaction energy +98 ± 2 kJ/mol
C#CC/C=C/N
* C=C1CC1C=N, reaction energy +5 ± 2 kJ/mol
* NC1C=CC=C1, reaction energy -114 ± 2 kJ/mol
CO/C=C/N
* COC[C]N, reaction energy +122 ± 2 kJ/mol
* CO/[C-]=C/[NH3+], reaction energy +252 ± 2 kJ/mol
* COCC=N, reaction energy -7 ± 2 kJ/mol
* COC1CN1, reaction energy +46 ± 2 kJ/mol
* [CH2-]/[O+]=C/CN, reaction energy +213 ± 2 kJ/mol
CC(=O)C/C=C/N
* CC1=CCC(N)O1, reaction energy -15 ± 2 kJ/mol
* CC(=O)CCC=N, reaction energy -17 ± 2 kJ/mol
* C/C(O)=C\C=C\N, reaction energy +28 ± 2 kJ/mol
* C=C(O)C/C=C/N, reaction energy +45 ± 2 kJ/mol
* C#CN.C=C(C)O, reaction energy +214 ± 2 kJ/mol
N/C=C\Cc1ccccc1
* C=CC=N.c1ccccc1, reaction energy +89 ± 3 kJ/mol
CS(=O)/C=C\N
* C[S+](O)/C=C\[NH-], reaction energy +97 ± 2 kJ/mol